Computed reactions and their energies (gas phase, electronic energies; products apart; closed-shell steps only; ±0.7 kcal/mol)

Reactions of CCC(C)(PC(C)=S)C(C)C
* CC[C@@](C)(C(C)C)P1S[C@H]1C, reaction energy -19.2 kcal/mol
* C=C(CC)C(C)C.CC(=P)S, reaction energy +21.5 kcal/mol
* C.CCC(C)(P=C=S)C(C)C, reaction energy +12.3 kcal/mol
* CC.CC(=S)/P=C(\C)C(C)C, reaction energy +16.6 kcal/mol
* C=C(CC)PC(C)=S.CCC, reaction energy +18.4 kcal/mol
Reactions of C=C(O)C(C)(CC)O[SiH2]C
* C=C1O[Si@@H](C)O[C@@]1(C)CC.[H][H], reaction energy -15.2 kcal/mol
* C=C(O)C(=C)CC.C[SiH2]O, reaction energy +13.5 kcal/mol
* C=C(O)CC(CC)O[SiH2]C, reaction energy +1.1 kcal/mol
Reactions of CC(=O)CC(F)=C=O
* C[C@@]12C[C@]1(F)C(=O)O2, reaction energy +1.9 kcal/mol
* CC1C=C(F)C(=O)O1, reaction energy -32.9 kcal/mol
* CC1=CC(F)C(=O)O1, reaction energy -30.9 kcal/mol
* C=C1CC(F)C(=O)O1, reaction energy -29.1 kcal/mol
* C/C(O)=C\C(F)=C=O, reaction energy +5.7 kcal/mol
* CC(=O)C=C=C=O.F, reaction energy +10.8 kcal/mol
* C=C(O)CC(F)=C=O, reaction energy +10.2 kcal/mol
Reactions of C=C(C)C(C)(CCNO)ON
* C/C(CCNO)=C(/C)C[NH2+][O-], reaction energy +14.4 kcal/mol
* C=C(C)C(C)(CC=N)ON.O, reaction energy -26.4 kcal/mol
* C=C(C)C(C)(CNCO)ON, reaction energy -31.1 kcal/mol
* C[C@@H]1CN(O)CC[C@@]1(C)ON, reaction energy -20.7 kcal/mol
Reactions of C/C=C(/F)C(F)COC
* C=C/C(F)=C/COC.F, reaction energy +8.9 kcal/mol
Reactions of CC12OCN1CCC2=O
* C=NCCC(=O)C(C)=O, reaction energy -8.7 kcal/mol
* C=O.CC1=NCCC1=O, reaction energy -2.7 kcal/mol
* CC1=[N+](CO)CC=C1[O-], reaction energy +5.7 kcal/mol
* C=C1OCNCCC1=O, reaction energy -7.6 kcal/mol
* CC12OCN1CC=C2O, reaction energy +7.9 kcal/mol